Isomers by computed energy, kJ/mol (gas phase, electronic energies; best shapes found; from a machine-learned potential, ±3 kJ/mol)

isomer,energy
C[C@]1(Cl)NC[C@]12OC[C@@H](O)O2,0
CO[C@@]1(OC=O)CN[C@]1(C)Cl,2
C=C(Cl)C(CN)(OC)OC=O,12
CO[C@]12CN([C@H](O)O1)[C@]2(C)Cl,87

isomer,energy
CNC(=S)N(C)F,0
CSC(=N)N(C)F,39
C/N=C(/NF)SC,59

isomer,energy
NC/[NH+]=C/B(O)O,0
[NH3+]C/N=C/B(O)O,49
OB(O)C1NC[NH2+]1,88
NC[NH2+]C1OB1O,178

isomer,energy
CCC(C)(C)/C(N)=N\O,0
CCC(C)(C)C(=N)NO,14
CCC(C)(C)/C(N)=[NH+]\[O-],56
CCC(C)(C)C(N)N=O,76

isomer,energy
C/C(=[NH+]/CCl)O[B-](F)(F)F,0
CC(F)(NCCl)OB(F)F,102
C=C([NH2+]CCl)O[B-](F)(F)F,133

isomer,energy
NC1(SC(=O)S)C(=O)NC1=O,0
NC1(SC(O)=S)C(=O)NC1=O,19
[NH2+]=C(SC(O)=S)/C([O-])=N\C=O,176